Lowest calculated barriers found (gas phase, electronic energies; relative to separate molecules; products apart, ions in contact)

{"reactant": "COC1=CNS1.OPCCS", "reactions_ev": [{"product": "COC1(SCCPO)CNS1", "barrier": 1.33, "reaction_energy": -1.05, "error": 0.03, "type": "addition"}, {"product": "COC1=[S+]NC1.O[P-]CCS", "barrier": 1.38, "reaction_energy": 1.16, "error": 0.09, "type": "hydrogen transfer between molecules"}]}

{"reactant": "C/N=N/C(ON)=C(\\C)S", "reactions_ev": [{"product": "C/N=N/C(=O)C(C)=S.N", "barrier": 0.96, "reaction_energy": -1.33, "error": 0.03, "type": "loss of ammonia"}, {"product": "C=C(S)/C(=N\\NC)ON", "barrier": 1.39, "reaction_energy": 0.11, "error": 0.03, "type": "[1,5] hydrogen shift"}]}